[2+1] cycloaddition, calculated barrier and reaction energy (electronic energies, gas phase; relative to separate molecules; machine-learned potential, ±0.7 kcal/mol)

(barrier, reaction energy; kcal/mol)
C=C(C)CS.C=[N+]=[N-] | C=NN1CC1(C)CS | 31 | -6
C=CC=C.[N-]=[N+]=NCCO | C=CC1CN1/N=N/CCO | 31 | 7
CC(=O)CCS.P | CC1(CCS)O[PH3]1 | 33 | 28
C=C(C)CN=[N+]=[N-].C=CC=C | C=CC1CN1/N=N/CC(=C)C | 33 | 8
C=CC(=C)C.CN=[N+]=[N-] | C=C(C)C1CN1/N=N/C | 33 | 8
[N-]=[N+]=NCc1ccncc1.c1ccoc1 | C1=C[C@H]2[C@@H](O1)N2/N=N/Cc1ccncc1 | 35 | 22